Calculated reactions, lowest barriers found (electronic energies, gas phase; products apart; ±3 kJ/mol)

reaction, barrier, reaction energy (kJ/mol)
CCC1=C=C(F)SCC(=O)S1>>CCC(=S)C1=C(F)SCC1=O  128  -146
CCC1=C=C(F)SCC(=O)S1>>CCC(S)=C=C(F)SC=C=O  213  52
CCC1=C=C(F)SCC(=O)S1>>CC=C=C=C(F)SCC(O)=S  234  55
CCC1=C=C(F)SCC(=O)S1>>CCC1=C=C(F)SC=C(O)S1  248  50
CCC1=C=C(F)SCC(=O)S1>>C=C.O=C1CSC(F)C#CS1  263  131